Isomers, calculated energies in kcal/mol (gas phase, electronic energies; best shapes found; from a machine-learned potential, ±0.7 kcal/mol)

Nc1ccc(COC(=O)OCON=O)cc1  0.0
Nc1ccc(COC(=O)OC[N+](=O)[O-])cc1  1.9
Nc1ccc(COC(=O)O/C=[N+](\[O-])O)cc1  20.8

C=CCOC(=O)O[SiH2]C  0.0
C=CCOC1OC[SiH2]O1  33.5
C=CCOC(=O)OC[SiH3]  47.2

CC(C)C(N)(S)PN  0.0
CC(C)C([NH3+])([S-])PN  13.4
CC(C)C1(N)S[PH2]1N  14.7

c1csc(COC2OC[SiH2]O2)c1  0.0
O=C(OC[SiH3])OCc1cccs1  14.0
C=C1SC=CC1OC(=O)OC[SiH3]  33.1